Loss of ethylene, calculated (gas phase, no zero-point energy; products apart; closed-shell steps only; ±0.7 kcal/mol)

(reaction energy; kcal/mol)
CCN(C)C(O)C=S → C=C.CNC(O)C=S: +21.3
CCN(N)[SiH](OCCl)C(=O)Cl → C=C.NN[SiH](OCCl)C(=O)Cl: +26.4
CCC(C#N)(OC#N)SC → C=C.CSC(=C=N)OC#N: +56.3
CCOC(=S)N(C)C → C=C.CN(C)C(=O)S: +15.7
CCC(=O)C(CC)CCCl → C=C.CC/C(O)=C\CCCl: +38.4
CCN(C)C(O)C(C)=S → C=C.CNC(O)C(C)=S: +21.6